Computed activation energies (gas phase, electronic energies; closed-shell steps only)

From C=C[C@H](CO)C[C@H](O)C=C
* C=C[C@@H](O)C[C@@H]1CCOC1, activation energy 76.5 ± 0.4 kcal/mol
* C=CC(C)CO.C=CC=O, activation energy 91.9 ± 0.4 kcal/mol

* * *

From C=CCCC(C=C)c1ccc(F)cc1
* CC1CC=C(c2ccc(F)cc2)CC1, activation energy 47.1 ± 1.0 kcal/mol
* C=C[C@H]1CC[C@H]2C[C@@H]3C=C(F)[C@H]2C=C13, activation energy 58.9 ± 1.0 kcal/mol

* * *

From C=CCCC(C=C)CC(=O)O
* O=C(O)CC1=CCCCCC1, activation energy 49.6 ± 0.5 kcal/mol
* C=CC1CC=CCC(O)(O)C1, activation energy 61.4 ± 0.5 kcal/mol
* C=C1CCCCC1CC(=O)O, activation energy 63.4 ± 2.0 kcal/mol
* C=CCCC1CCOC(=O)C1, activation energy 71.0 ± 0.4 kcal/mol
* C=CCC[C@H]1C=C(O)O[C@@H]1C, activation energy 76.0 ± 0.5 kcal/mol
* C=CCCC(C)C=C.O=C=O, activation energy 76.4 ± 0.5 kcal/mol
* C=CCCC1=CCOC(O)C1, activation energy 89.9 ± 0.5 kcal/mol